Easiest reactions found, calculated (electronic energies, gas phase; relative to the pair in contact; products in contact; from a machine-learned potential)

Reactions of CS(=O)(=O)C1CO1.C[S-]

| product | barrier (kcal/mol) | reaction energy (kcal/mol) | kind |
|---|---|---|---|
| CS(=O)[O-].CSCC=O | 8 ± 1 | -34 ± 1 |  |
| CSCC([O-])S(C)(=O)=O | 14 ± 1 | -29 ± 1 |  |
| CSC(C[O-])S(C)(=O)=O | 21 ± 1 | -17 ± 1 |  |
| C=C([O-])S(C)(=O)=O.CS | 40 ± 2 | -30 ± 1 |  |
| CSCOC=S(C)(=O)[O-] | 51 ± 1 | 6 ± 1 |  |
| CSOCC=S(C)(=O)[O-] | 59 ± 2 | -3 ± 1 |  |

Reactions of C=[NH2+].OC1CO1

| product | barrier (kcal/mol) | reaction energy (kcal/mol) | kind |
|---|---|---|---|
| C=N.OCC=[OH+] | 16 ± 1 | 1 ± 1 |  |

Reactions of C=[NH2+].COc1ccc(C2CO2)cc1

| product | barrier (kcal/mol) | reaction energy (kcal/mol) | kind |
|---|---|---|---|
| C=N.C[O+]=C1C=CC(=CCO)C=C1 | 11 ± 1 | 3 ± 1 |  |

Reactions of C=[NH2+].Clc1ccc(C2CO2)cc1

| product | barrier (kcal/mol) | reaction energy (kcal/mol) | kind |
|---|---|---|---|
| Cl[C@]12C=C[C@]([C@@H]3CO3)(C=C1)C[NH2+]2 | 23 ± 1 | 13 ± 1 | [4+2] cycloaddition |
| [NH2+]=C[C@@H]1C=C(Cl)CC=C1[C@@H]1CO1 | 52 ± 1 | 4 ± 1 | addition |
| [NH3+]C[C@@]1(Cl)C=C=C([C@H]2CO2)C=C1 | 88 ± 1 | 53 ± 1 | addition |